Calculated barriers (gas phase, electronic energies; from a machine-learned potential, ±2 kcal/mol)

{"reactant": "CC(C)(C)C(=O)N=S", "reactions_kcal_mol": [{"product": "CC(C)(C)C12N=S1O2", "barrier": 27.4}, {"product": "C=C(C)C.O=C=NS", "barrier": 28.1}, {"product": "CC(C)(C)N1SC1=O", "barrier": 28.2}, {"product": "C=[S+]/N=C(\\[O-])C(C)C", "barrier": 65.8}]}